Calculated start, saddle point and product (gas phase, electronic energies; ±0.7 kcal/mol)

C#CC(=C=N)SNC(C)N=C → C#CC(=S)C#N.C=NC(C)N

20
reactant, positions in Å
C 0.36 0.18 -4.18
C 0.17 -0.48 -3.19
C -0.01 -1.22 -1.99
C -1.07 -1.99 -1.80
N -1.95 -2.82 -1.65
S 1.18 -1.19 -0.68
N 0.93 0.35 -0.03
C 0.31 0.41 1.30
C 1.14 -0.24 2.40
N 0.18 1.83 1.59
C -0.98 2.24 1.91
H 0.52 0.76 -5.06
H -2.83 -2.50 -1.25
H 1.75 0.93 -0.09
H -0.66 -0.09 1.22
H 0.62 -0.18 3.35
H 2.09 0.28 2.49
H 1.32 -1.28 2.16
H -1.12 3.28 2.16
H -1.85 1.58 1.96

20
transition state, 23 kcal/mol above the reactant
C 1.50 -0.29 -4.57
C 0.93 -0.62 -3.56
C 0.28 -1.04 -2.37
C -1.03 -0.86 -2.07
N -1.91 -0.50 -1.33
S 1.09 -1.05 -0.81
N 0.19 0.24 -0.03
C -0.03 0.03 1.42
C 1.26 0.04 2.21
N -0.87 1.14 1.83
C -2.00 0.85 2.32
H 2.00 -0.01 -5.46
H -1.10 0.12 -0.63
H 0.60 1.15 -0.19
H -0.54 -0.93 1.51
H 1.04 -0.11 3.27
H 1.76 0.99 2.10
H 1.92 -0.76 1.88
H -2.65 1.65 2.64
H -2.35 -0.18 2.44

20
product, -11 kcal/mol relative to the reactant
C 1.12 -0.91 -4.86
C 0.66 -1.19 -3.78
C 0.10 -1.53 -2.52
C -1.30 -1.87 -2.52
N -2.43 -2.12 -2.50
S 0.94 -1.50 -1.12
N 0.37 0.97 0.20
C 0.04 0.52 1.54
C 1.32 0.17 2.28
N -0.66 1.56 2.28
C -1.81 1.26 2.73
H 1.55 -0.67 -5.81
H -0.47 1.26 -0.28
H 0.98 1.77 0.25
H -0.58 -0.38 1.44
H 1.09 -0.19 3.29
H 1.95 1.05 2.37
H 1.86 -0.60 1.75
H -2.38 2.00 3.28
H -2.27 0.28 2.58

Bond lengths, start to saddle to product (Å; atoms in order): N5–H13 1.02, 1.24, 4.50; S6–N7 1.69, 1.76, 2.85; N7–H13 4.87, 1.42, 1.01


C/C(=C\C(C)N)SS → C=C(/C=C/C)SS.N (loss of ammonia)

19
reactant, positions in Å
C 1.06 -0.93 -1.50
C -0.22 -1.01 -0.74
C -0.61 -0.18 0.24
C 0.21 0.97 0.77
C -0.66 1.89 1.61
N 1.39 0.44 1.47
S -1.26 -2.43 -1.00
S -1.55 -2.47 -3.03
H 1.60 -0.02 -1.26
H 0.86 -0.97 -2.57
H 1.70 -1.78 -1.25
H -1.57 -0.35 0.71
H 0.60 1.55 -0.08
H -1.49 2.29 1.03
H -0.07 2.73 1.99
H -1.07 1.35 2.46
H 1.87 1.19 1.94
H 1.08 -0.20 2.19
H -2.57 -1.61 -3.10

19
transition state, 51 kcal/mol above the reactant
C 1.11 -0.90 -1.45
C -0.11 -1.07 -0.85
C -0.77 -0.18 0.04
C -0.06 0.98 0.47
C -0.75 1.89 1.46
N 1.33 0.41 1.25
S -0.93 -2.65 -1.04
S -1.56 -2.61 -2.99
H 1.64 -0.31 0.58
H 1.58 0.08 -1.50
H 1.51 -1.67 -2.10
H -1.67 -0.48 0.54
H 0.44 1.54 -0.32
H -1.55 2.41 0.94
H -0.07 2.63 1.88
H -1.19 1.31 2.26
H 2.08 1.07 1.42
H 1.03 -0.03 2.11
H -2.72 -1.96 -2.81

19
product, +11 kcal/mol relative to the reactant
C 1.49 -1.12 -1.16
C 0.18 -1.29 -0.92
C -0.67 -0.32 -0.21
C -0.52 1.01 -0.32
C -1.34 2.00 0.43
N 2.08 0.73 1.82
S -0.54 -2.85 -1.35
S -2.28 -2.34 -2.30
H 1.54 -0.08 1.54
H 2.02 -0.26 -0.77
H 2.04 -1.85 -1.73
H -1.46 -0.72 0.40
H 0.26 1.39 -0.97
H -1.83 2.69 -0.26
H -0.71 2.61 1.08
H -2.10 1.52 1.04
H 2.80 0.40 2.45
H 1.47 1.31 2.37
H -3.10 -2.36 -1.24

Bond lengths, start to saddle to product (Å; atoms in order): C1–H9 1.09, 2.18, 2.90; C4–N6 1.47, 1.69, 3.37; N6–H9 2.78, 1.03, 1.01